Calculated reaction energies (gas phase, no zero-point energy; reactants and products apart; closed-shell steps only; ±0.7 kcal/mol)

reaction, reaction energy (kcal/mol)
C#CC(O)CCCC -> C=C=CO.C=CCC | +24
C#CC(O)CCCC -> C#C/C=C/CCC.O | +8
C#CC(O)CCCC -> C=C1OC1CCCC | +1
C#CC(O)CCCC -> C#CC=O.CCCC | +16
C=C1C=CCO1.N#CC(Cl)=C=O -> C=C1OC[C@@H]2C(=O)C(Cl)=C=N[C@H]12 | +6
C=C1C=CCO1.N#CC(Cl)=C=O -> C=C1OC[C@@H]2N=C=C(Cl)C(=O)[C@H]12 | +4
C=C1C=CCO1.N#CC(Cl)=C=O -> O=CC(Cl)=C=NCc1ccco1 | -20
C=C1C=CCO1.N#CC(Cl)=C=O -> O=C1C(Cl)=C=NCC12C=CCO2 | +9
C=C1C=CCO1.N#CC(Cl)=C=O -> C=C1OC=CC1C(=N)C(Cl)=C=O | -13
C=C1C=CCO1.N#CC(Cl)=C=O -> O=C=C(Cl)C1=NC2C=C(C1)OC2 | +18
CNOC(C)(C)Cl -> C=C(C)ONC.Cl | +21
CNOC(C)(C)Cl -> C=N.CC(C)(O)Cl | -17
CNOC(C)(C)Cl -> CNOC(C)CCl | +6
COC1=CC(C)(F)C(=S)C1 -> COC1=CC(=S)C(C)=C1.F | +6
COC1=CC(C)(F)C(=S)C1 -> C=C1C=C(OC)CC1=S.F | +8
COC1=CC(C)(F)C(=S)C1 -> COC1=CC(C)(F)C(S)=C1 | +3
COC1=CC(C)(F)C(=S)C1 -> COC1=CC(=S)C(C)(F)C1 | -9
C/N=C(\C)c1cn[nH]c1C -> C/N=C(\C)c1c[nH]nc1C | +1
C/N=C(\C)c1cn[nH]c1C -> C/N=C(\C)C1=CN=NC1C | +27
C/N=C(\C)c1cn[nH]c1C -> C/N=C(\C)C(=C=N)C(C)=N | +25
C/N=C(\O)NBr.CO[Si]1(O)C=C1 -> CNC(O)(NBr)O[Si]1(OC)C=C1 | -10
C/N=C(\O)NBr.CO[Si]1(O)C=C1 -> C=C[Si]([O-])(OC)[OH+]/C(=N\C)NBr | -29
C/N=C(\O)NBr.CO[Si]1(O)C=C1 -> C/N=C(\O)N(Br)[C@@H]1C[Si@@]1(O)OC | -20